Addition, calculated (gas phase, electronic energies; relative to separate molecules; closed-shell steps only; from a machine-learned potential)

(barrier; kJ/mol)
CC1[BH-]2C=[N+]21.ClC1=CCC=C1 | CC1=[N+]2[BH-]1C2C1CC=C(Cl)C1 | 50 ± 3
FC1CCON1.N/C(C=S)=C\F | N/C(=C/S)[C@H](F)N1OCC[C@H]1F | 68 ± 4
C1=CCSCC1.O=C1SSC1=S | O=C1SS[C@H]1S[C@H]1C=CSCC1 | 77 ± 4
C=C=C(S)C=C.CSN=C=O | C=CC(=S)C(=C)C(=O)NSC | 87 ± 3
C/C=C(\Cl)Br.S=C1CC1CBr | C=C[C@](Cl)(Br)S[C@@H]1C[C@@H]1CBr | 97 ± 3
CC(=S)C1CN1.SC1C=CN1 | C[C@](S)([C@H]1C=C(S)N1)[C@H]1CN1 | 99 ± 3
C#CCB(C)O.C=C(N)[SiH2]Br | CB(O)C=C=CC(C)(N)[SiH2]Br | 120 ± 3
BOC1=NC1O.FCC(F)=C=S | BOC1=C(O)N1S/C=C(/F)CF | 123 ± 4
C=CC(=N)CCl.CCC#CPS | C=CC(N)(CCl)C(=C=CC)PS | 132 ± 4
C=CN=C=O.NC1C=C1C=O | C=CN(C=O)C1C(N)=C1C=O | 152 ± 4
CSc1coso[nH]1.O[C@H]1C[C@@]1(S)Br | CS[C@]1(S[C@@]2(Br)C[C@@H]2O)COSON1 | 154 ± 4
C/C(S)=C\Cl.C=COCNO | C=C(S)[C@H](Cl)[C@H](C)OCNO | 154 ± 3
CC#CSCC.O/N=C(/F)Cl | C=C=C(SCC)C(F)(Cl)NO | 168 ± 3
C=N/N=C(\N)Cl.NC(S)CCO | N/C(Cl)=N\NCSC(N)CCO | 169 ± 4
C=CCCSS.NC1(C=O)CO1 | NC1(COC/C=C/CSS)CO1 | 184 ± 4
CC1[BH-]2C=[N+]21.ClC1=CCC=C1 | CC1(C2C=C(Cl)CC2)[BH-]2C=[N+]21 | 190 ± 9
BrC=C=C1CO1.CC(C)(C)O | CC(C)(C)OC(Br)/C=C1/CO1 | 200 ± 9
C=C1CC1PC.CNPC(C)=O | C=C1C[C@H]1P(C)O[C@@H](C)PNC | 228 ± 4
C=C/C(C)=C/Cl.NC1CN2SN12 | C/C(=C\Cl)CCNC1CN2SN12 | 232 ± 4
C/C(S)=C\Cl.C=COCNO | C/C(=C\Cl)SCCOCNO | 236 ± 3
C=NCCO.C=NSCC=S | C=NC[C@H](O)[C@H](S)CSN=C | 243 ± 3
C1OC12CP2.Clc1ccco1 | Cl[C@]1([C@H]2O[C@@]23CP3)C=CCO1 | 254 ± 3
CC(S)=C(N)N.NC1=CCOC1 | CC(S)(NC1=CCOC1)C(N)N | 279 ± 4
CC(CF)CP.O=CP(Cl)#[N+][S-] | C[C@H](CF)[C@@H](P)[C@@H](O)P(Cl)#[N+][S-] | 332 ± 9
C=C1CCN1Cl.CNC1NCS1 | CN[C@H]1SCN1C[C@@H]1CCN1Cl | 366 ± 4